Isomers by computed energy, kJ/mol (gas phase, electronic energies; best shapes found; from a machine-learned potential, ±2 kJ/mol)

CN1OCNC(C)(O)O1 < C=NOCN(O)C(C)O < CC1ON(C)OCN1O < CON(C)OC(C)N=O
0, 93, 184, 279

Cn1nccn1 < CN/N=C/C#N < C/N=N/CC#N < C=NNCC#N < C=N[N-]CC#[NH+]
0, 78, 89, 91, 337

C/C(N)=C1/CNCC1C < C/C=C(\CNC)C(C)=N < C=C(N)/C(=C/C)CNC < CCC1(CNC)CC1=N
0, 48, 68, 149

CCOC1C=C(C)CO1 < CCO/C=C/C(C)C=O < CCOC=C=C(C)CO < CCOCC1=C(C)CO1
0, 33, 116, 129

C=CC(=C)C=C=N < C=CC(C)=C=C=N < C=CC(=C)C#CN < NC#CC1=CCC1 < C=C1C(=C=N)C1C
0, 44, 45, 81, 111

CC1CCCSC1=O < CC1=C(O)SCCC1 < CC1CCCOC1=S < C=CCC(C)C(=O)S < C=CCC(C)C(O)=S < CC(C=O)CCC=S
0, 57, 61, 74, 83, 115

FC1(Br)C=CCC1 < FC1=C(Br)CCC1 < C=C(F)C1(Br)CC1 < FC(Br)=C1CCC1 < C=C(Br)C1(F)CC1 < F[C@@H]1[C@@H]2CC[C@]12Br
0, 17, 113, 120, 122, 140

CN1COC(=O)C(O)=C1N < CN(C=O)/C(N)=C(/O)C=O < C[NH+]1COC([O-])=C(O)C1=N < C[N+]1=COC([O-])=C(O)C1N
0, 16, 134, 140

N#CC1(Cl)CCCN1 < C=CCC(N)(Cl)C#N < C=CCN=C=C(N)Cl
0, 48, 199

CN/N=C/CC(C)=O < C/N=N/CCC(C)=O < C/N=N/C/C=C(/C)O < C=C(O)CC/N=N/C < C=C1CCN(NC)O1 < C=C1CCNN(C)O1
0, 1, 29, 49, 156, 161